Calculated reaction path (gas phase, electronic energies; machine-learned potential, ±0.5 kcal/mol)

C#C/C(O)=C\O → C=C=C(O)C=O ([1,5] hydrogen shift)

10
reactant, positions in Å
C -1.251 -1.629 -0.629
C -0.408 -0.779 -0.448
C 0.545 0.251 -0.218
O 1.600 0.398 -1.095
C 0.467 1.044 0.860
O -0.470 0.931 1.831
H -1.974 -2.388 -0.795
H 1.291 0.177 -1.976
H 1.180 1.833 1.033
H -1.061 0.202 1.605

10
transition state, 38 kcal/mol above the reactant
C -1.388 -1.074 -0.081
C -0.270 -0.794 -0.640
C 0.746 0.073 -0.324
O 1.736 0.549 -1.137
C 0.436 0.788 0.848
O -0.566 0.545 1.592
H -1.892 -1.988 0.182
H 1.533 0.305 -2.043
H 0.972 1.725 0.992
H -1.386 -0.089 0.776

10
product, -7 kcal/mol relative to the reactant
C -1.650 -1.052 -0.428
C -0.545 -0.377 -0.261
C 0.555 0.312 -0.062
O 1.483 0.631 -1.024
C 0.943 0.843 1.268
O 0.298 0.698 2.277
H -1.674 -2.129 -0.317
H 1.191 0.271 -1.865
H 1.896 1.396 1.254
H -2.577 -0.551 -0.677

Changing bonds at start, saddle and product (Å; atoms numbered as listed): O6–H10 0.96, 1.32, 4.31; C1–H10 2.89, 1.31, 1.08